Isomers, calculated energies in kcal/mol (electronic energies, gas phase; best shapes found; from a machine-learned potential)

C=C(/C=C\CO)OC(F)(F)F  0.0
OCC1C=C(OC(F)(F)F)C1  4.9 ± 0.8
FC(F)(F)O[C@H]1C[C@@H]2CO[C@@H]21  13.4 ± 0.8

C=C1NCNC1C  0.0
C=NC(=C)C(C)N  11.4 ± 0.5
CC(N)C1=NCC1  12.7 ± 0.5
C=N[C@]1(C)C[C@H]1N  19.1 ± 0.5
C/N=C1/CC1(C)N  30.4 ± 0.5

C=C(C#CC)/C=C/CCO  0.0
CC#C[C@@]12C[C@@H](CCO1)C2  4.2 ± 0.4
CC#CC1=CC(CCO)C1  10.8 ± 0.4
C=C=C=C1CC(CCO)C1  21.1 ± 0.4
CC=C=C1C[C@H]2[C@@H](CO)[C@@H]12  21.2 ± 0.4

C=C/C=C/C(=O)OC  0.0
C=C/C=C\C(=O)OC  1.4 ± 0.3
COC(=O)C1C=CC1  14.1 ± 0.3
CO/C(O)=C1/C=CC1  42.1 ± 0.3

C/C=C\C=N  0.0
C=C/C=C/N  0.5 ± 0.3
C=C/C=C\N  0.9 ± 0.3
C=CCC=N  4.2 ± 0.4
NC1C=CC1  16.4 ± 0.3
C1C[C@@H]2N[C@H]12  25.2 ± 0.4
[NH3+]C1C=C[CH-]1  83.7 ± 0.3